Isomers, calculated energies in kcal/mol (electronic energies, gas phase; best shapes found)

| isomer | energy |
|---|---|
| C/N=c1/cc(C)c#[n+][c-]c1C | 0.0 |
| CC#C[N+]#CC(C)=C=C[N-]C | 20.2 ± 0.8 |
| CC#CN=C=C(C)C1=CN1C | 26.8 ± 0.8 |
| C=C([C]N=C=CC)C1=CN1C | 43.8 ± 0.8 |

---

| isomer | energy |
|---|---|
| CC[C@H]1CC[C@@H](C)/C1=C\O | 0.0 |
| C/C=C1\CO[C@H](C)[C@H]1CC | 7.2 ± 0.4 |
| C/C=C1\CO[C@H](C)[C@@H]1CC | 7.7 ± 0.4 |
| C=CC(CC)/C(=C/C)CO | 23.3 ± 0.4 |
| C/C=C(\CO)C1(CC)CC1 | 25.6 ± 0.4 |
| C=C[C@H](CC)[C@@]1(CC)CO1 | 29.7 ± 0.4 |